Computed reactions, easiest found (gas phase, electronic energies; closed-shell steps only; from a machine-learned potential)

From CO/C=C(\C)CC1CN1

| product | reaction energy (kcal/mol) | barrier (kcal/mol) | kind |
|---|---|---|---|
| CO/C=C(\C)CCC=N | -16 ± 1 | 63 ± 2 |  |
| CO/C=C(\C)C/C=C/N | -14 ± 1 | 65 ± 1 |  |
| C/N=C/C/C(C)=C/OC | -12 ± 1 | 67 ± 1 |  |